Calculated reactions, lowest barriers found (gas phase, no zero-point energy; relative to separate molecules; closed-shell steps only; from a machine-learned potential, ±0.8 kcal/mol)

reactant: C=CONSC.NOC1=NCC1
product: CSNOCCC1(ON)CC=N1
barrier: 40.9 kcal/mol
reaction energy: -15.6 kcal/mol